Addition: 6 computed examples (gas phase, no zero-point energy; relative to separate molecules; closed-shell steps only; ±0.8 kcal/mol)

barrier, reaction energy in kcal/mol
COP(=O)(OC)OC.[N-]=[N+]=N | COP(O)(N=[N+]=[N-])(OC)OC | 29.7 | 20.2
COP(=O)(OC)OC.O | COP(O)(O)(OC)OC | 29.8 | 9.9
CC(=O)O.COP(=O)(OC)OCCO | C=C(O)OP(O)(OC)(OC)OCCO | 48.0 | 42.2
NC(S)CCO.NC=C=CCO | N/C=C(\CCO)OCCC(N)S | 52.5 | -28.7
NC(S)CCO.NC=C=CCO | N/C=C\[C@@H](CO)[C@@H](CO)[C@@H](N)S | 91.8 | -35.1
C=CO.COP(=O)(OC)OCCCl | COP(=O)(OCCCl)OCC[CH-][OH2+] | 99.6 | 50.1